Loss of water, calculated (electronic energies, gas phase; closed-shell steps only; from a machine-learned potential)

(barrier; kcal/mol)
CCCN(O)CS>>CCC/N=C/S.O  61.1 ± 0.5
C=C1ON[Si@H]1[C@@H](C)O>>C=C[SiH]1NOC1=C.O  68.0 ± 0.6
CSC1=C(N)CC1O>>CSC1=C(N)C=C1.O  73.2 ± 0.6
CS(=O)(=O)[C@@H]1[C@H]2[C@H](CCO)[C@H]21>>C=C[C@H]1[C@H]2[C@@H]1[C@@H]2S(C)(=O)=O.O  69.8 ± 0.8
C=CN1C=CONC1O>>C=CN1C=CON=C1.O  50.1 ± 0.6
C=C1CC(C)=CC1(C)O>>C=C1C=C(C)C=C1C.O  61.4 ± 0.4
C=CC(C=C)CO>>C=CC(=C)C=C.O  66.9 ± 0.3
C[SiH2]C(O)(O)[SiH](C)Cl>>C[SiH2]C(=O)[SiH](C)Cl.O  44.5 ± 0.6
CCS/C=C(/O)CC>>CC=C=CSCC.O  88.1 ± 0.6
O=C(O)[C@H]1[C@@H]2[C@@H](Oc3ccccc3)[C@H]12>>O.O=C=C1[C@H]2[C@H](Oc3ccccc3)[C@@H]12  88.4 ± 0.6
OC1(Br)CCNC(=S)C1>>O.S=C1C=C(Br)CCN1  67.8 ± 0.6
C=C(CCC)/C(N)=N/CO>>C=NC(=N)C(=C)CCC.O  33.6 ± 0.7
C[C@]1(Br)CC=C[C@@H]1O>>CC1(Br)C=CC=C1.O  66.2 ± 0.6
CC(/C=C(\N)O)N(C)CO>>CC(C=C=N)N(C)CO.O  65.0 ± 0.7
C=C(NN)/C(=C/S)C(=N)O>>C=C(NN)C(=C=N)C=S.O  41.6 ± 0.7
CPC1=C(CO)CC1C>>C=C1CC(C)/C1=P\C.O  55.6 ± 0.6
NO[Si@H]1CC=CC[C@@H]1O>>NO[SiH]1C=CC=CC1.O  62.2 ± 0.6
CCC(O)OCp1s[nH]os1>>C/C=C/OCp1s[nH]os1.O  73.9 ± 0.8
CCB(C)N(C)O>>C=NB(C)CC.O  65.8 ± 0.5